Calculated reactions, lowest barriers found (electronic energies, gas phase; reactants and products apart; closed-shell steps only)

CCO/C(=N/C)C(C)OC
- C=C.CNC(=O)C(C)OC: barrier 50 ± 1 kcal/mol, ΔE 1 ± 1 kcal/mol
- C/C=C(/NC)OCC.C=O: barrier 62 ± 1 kcal/mol, ΔE 22 ± 1 kcal/mol
- C=N/C(=C/C)OCC.CO: barrier 78 ± 1 kcal/mol, ΔE 25 ± 1 kcal/mol
- C.C=N/C(=C\OC)OCC: barrier 91 ± 1 kcal/mol, ΔE 32 ± 1 kcal/mol
- CCCO/C(=N/C)C(C)O: barrier 112 ± 1 kcal/mol, ΔE -11 ± 1 kcal/mol

FC([SiH3])C[SiH3]
- C=C[SiH3].F[SiH3]: barrier 30 ± 1 kcal/mol, ΔE -23 ± 1 kcal/mol
- F[SiH2]CC[SiH3]: barrier 35 ± 1 kcal/mol, ΔE -56 ± 1 kcal/mol
- F.[SiH3]/C=C/[SiH3]: barrier 54 ± 1 kcal/mol, ΔE 8 ± 1 kcal/mol
- F.[SiH2]=CC[SiH3]: barrier 67 ± 1 kcal/mol, ΔE 26 ± 1 kcal/mol

C=C[C@@](C)(NCC)[C@@H](C)N
- C/C=C(\C)NCC.CC=N: barrier 53 ± 1 kcal/mol, ΔE 13 ± 1 kcal/mol
- C.C=CC(C)(C=N)NCC: barrier 88 ± 2 kcal/mol, ΔE 17 ± 1 kcal/mol

CNCOC(C)CCN
- C=NC.CC(O)CCN: barrier 55 ± 1 kcal/mol, ΔE 13 ± 1 kcal/mol
- C=CCCN.CNCO: barrier 70 ± 1 kcal/mol, ΔE 17 ± 1 kcal/mol
- CNCOCC(C)CN: barrier 102 ± 1 kcal/mol, ΔE 3 ± 1 kcal/mol

CC1=CCC[C@@H](N)[C@@H]1C
- C=C/C(C)=C/C.C=CN: barrier 66 ± 1 kcal/mol, ΔE 39 ± 1 kcal/mol
- CC/C(C)=C\CCC=N: barrier 103 ± 1 kcal/mol, ΔE 18 ± 1 kcal/mol
- CC/C=C(/C)C(C)C=N: barrier 103 ± 1 kcal/mol, ΔE 17 ± 1 kcal/mol

C=CC=C.C[Si](C)(Cl)CCF
- C/C=C\CC(CF)[Si](C)(C)Cl: barrier 49 ± 2 kcal/mol, ΔE -21 ± 1 kcal/mol
- C/C=C\CC[Si](C)(Cl)CCF: barrier 57 ± 2 kcal/mol, ΔE -18 ± 1 kcal/mol
- C=CCCC(CF)[Si](C)(C)Cl: barrier 85 ± 1 kcal/mol, ΔE -18 ± 1 kcal/mol
- C=C[C@@H](C)[C@@H](CF)[Si](C)(C)Cl: barrier 90 ± 1 kcal/mol, ΔE -19 ± 1 kcal/mol

C=CC=C.CC(=O)OC[Si](C)(C)Cl
- CC1(OC[Si](C)(C)Cl)CC=CCO1: barrier 42 ± 1 kcal/mol, ΔE -7 ± 1 kcal/mol
- C=CC1CC1.CC(=O)O[Si](C)(C)Cl: barrier 43 ± 1 kcal/mol, ΔE -27 ± 1 kcal/mol
- C=CC(C)OC(=C)OC[Si](C)(C)Cl: barrier 49 ± 1 kcal/mol, ΔE 15 ± 1 kcal/mol
- C=CCCC[Si](C)(Cl)COC(C)=O: barrier 89 ± 1 kcal/mol, ΔE -17 ± 1 kcal/mol

C=CC=C.C[Si](C)(Cl)CCCO
- C=C[C@@H](C)[C@@H](O)CC[Si](C)(C)Cl: barrier 92 ± 1 kcal/mol, ΔE -23 ± 1 kcal/mol